Isomers by computed energy, eV (gas phase, no zero-point energy; best shapes found)

CC1(O)OC(=O)CC1=O  0.00
CC(=O)C(=O)CC(=O)O  0.01 ± 0.02
CC(=O)/C(O)=C/C(=O)O  0.07 ± 0.02
CC(=O)/C(O)=C\C(=O)O  0.21 ± 0.02
CC(=O)C(=O)C=C(O)O  0.29 ± 0.02
CC1(O)OC(O)=CC1=O  0.41 ± 0.02
C=C1OC(O)(O)CC1=O  0.67 ± 0.02

CC(Cl)/C=C(/F)C=O  0.00
C/C(Cl)=C\C(F)=C/O  0.31 ± 0.02
C[C@]1(Cl)C[C@@]1(F)C=O  0.39 ± 0.02

N#C[C@H]1C[C@@H]1SBr  0.00
N=C=C/C=C/SBr  0.65 ± 0.02
N=C1[C@H](Br)[C@@H]1C=S  1.50 ± 0.02
N=C1[C@H]2[C@H](SBr)[C@@H]12  1.87 ± 0.02
NC1=C2[C@H]1[C@H]2SBr  2.69 ± 0.02

CC1(C)CCC(O)C1  0.00
CC(C)(C)CCC=O  0.25 ± 0.01
CC(C)(C)C/C=C/O  0.56 ± 0.01

CCC1=C(C#N)C1CCO  0.00
CCC1=C2C=NOCCC21  1.74 ± 0.03
CCC1C#CNOC/C=C\1  2.36 ± 0.03
CCC1=C2[C]NOCCC21  2.97 ± 0.03
CCC1=C(C#[NH+])C1CC[O-]  3.66 ± 0.09

O/C(CC(F)F)=[O+]\CC(F)(F)F  0.00
[OH+]=C(F)CC(F)OCC(F)(F)F  0.51 ± 0.04
O=C(CC(F)F)[OH+]CC(F)(F)F  0.89 ± 0.04

CC(Cl)C=O  0.00
O=CCCCl  0.02 ± 0.02
O/C=C/CCl  0.36 ± 0.02
ClC1CCO1  0.80 ± 0.02

CC(=O)CCl  0.00
C=C(O)CCl  0.44 ± 0.02
C/C(O)=C\Cl  0.44 ± 0.02
CC1(Cl)CO1  0.98 ± 0.02
C[C@H]1O[C@@H]1Cl  1.01 ± 0.02

COC(=O)C/C=C\S(C)(=O)=O  0.00
CO[C@H]1C=C[C@H](S(C)(=O)=O)O1  0.74 ± 0.03
COC(=O)/C=C/C=S(C)(=O)O  1.51 ± 0.03
COC(=O)/C=C\C=S(C)(=O)O  1.53 ± 0.03
C=CC=S(C)(=O)OC(=O)OC  1.96 ± 0.03
C=S(=O)(O)/C=C\CC(=O)OC  2.06 ± 0.03

CO/C=C\CCC=O  0.00
C=CC(CC=O)OC  0.09 ± 0.01
C=C(/C=C\OC)CO  0.30 ± 0.01
CO/C=C\C=C\CO  0.32 ± 0.01
CO/C=C\C=C/CO  0.38 ± 0.01
CO/C=C\CC1CO1  0.96 ± 0.01